[1,5] shift of a group, calculated (gas phase, electronic energies; closed-shell steps only; machine-learned potential)

reaction energy in kcal/mol
CC1(O)C=C(C(=C=O)N=S)S1>>C/C(O)=C\C1=C(N=S)C(=O)S1  -20 ± 2
F/C=[O+]\COC(F)(F)F>>FC(F)=[O+]COC(F)F  4 ± 1
CNC1(C)C=CN=C1N>>CNC1C=NC(N)=C1C  8 ± 1
CO/C=C(/C)C(F)=C(C)C>>C/C(C=O)=C(\F)C(C)(C)C  -17 ± 1
C=C/C(CN)=C(/CC)N(C)N>>CCC(=N\C)/C(=C\CN)CN  -24 ± 1
C=C1C(NN)=CC1O>>NNC1=C(CO)C=C1  40 ± 1